Loss of bromide: 4 computed examples (gas phase, electronic energies; products in contact; closed-shell steps only; machine-learned potential, ±0.03 eV)

(barrier, reaction energy; eV)
- C[C@@H](Br)C[C@]([O-])(O)OO → CC(CC(=O)O)OO.[Br-]: 0.88, -1.16
- CN1[C@@H](N)CC[C@@]1(Cl)Br → C/N=C(\Cl)CCC=[NH2+].[Br-]: 0.69, 0.50
- CN1[C@@H](N)CC[C@@]1(Cl)Br → CN1C(=[NH2+])CCC1Cl.[Br-]: 3.71, -0.42
- CC(Br)OCCN → CC1[NH2+]CCO1.[Br-]: 1.33, -0.27